Loss of methane, calculated barrier and reaction energy (gas phase, no zero-point energy; products apart; closed-shell steps only)

barrier, reaction energy in kcal/mol
C[C@@H]1C=C(S)[C@](C)(P)O1 | C.Cc1cc(S)c(P)o1 | 71.7 ± 0.6 | 0.2 ± 0.6
C=CC#CC(=C=O)C(C)(O)O | C.C=CC#CC(=C=O)C(=O)O | 81.9 ± 0.5 | -4.6 ± 0.4
CC(C)C(C)(C)O | C.CC(=O)C(C)C | 85.4 ± 0.3 | 6.7 ± 0.3
CC(C)NCCO | C.C/C=N/CCO | 87.4 ± 2.1 | 13.0 ± 0.5
CN[C@@H](C)C[C@](F)(NCl)OC | C.C/N=C\CC(F)(NCl)OC | 88.2 ± 2.1 | 17.3 ± 0.8
CC([SiH3])CC(C)(C)F | C.C=C(F)CC(C)[SiH3] | 96.7 ± 2.1 | 23.9 ± 0.6